Hydrogen transfer between molecules, calculated (gas phase, no zero-point energy; relative to separate molecules; products in contact; machine-learned potential)

(reaction energy, barrier; kcal/mol)
C/C=C(/N)CCl.ON=C=C=C=S → CCC(=[NH2+])CCl.[O-]N=C=C=C=S: -6 ± 1, 7 ± 1
CC1CN=NS1.CON=C1C=C1 → CC1C=NN=[S+]1.CO[N-]C1=CC1: 27 ± 2, 39 ± 2
O/C=C/O.[CH2-][S+](C)C → C[S+](C)C.[O-]/C=C/O: -8 ± 1, -3 ± 1
C#C/N=C/SC.N=NCC1CC1 → C#C[N-]CSC.N#[N+]CC1CC1: 26 ± 2, 38 ± 2
CSCCC=N.S/C=N/OCCl → CSCCC=[NH2+].[S-]/C=N/OCCl: -4 ± 1, -2 ± 1